Loss of hydrogen, calculated (gas phase, electronic energies; products apart; closed-shell steps only; from a machine-learned potential, ±0.6 kcal/mol)

(reaction energy; kcal/mol)
C=C(O)[C@@H]1O[SiH2]SC[C@H]1C → C=C1O[Si@H]2O[C@@H]1[C@H](C)CS2.[H][H]: -11
CC(=C(S)S)N(C)C → C=C(C(=S)S)N(C)C.[H][H]: 25
FCC1=C(S)CCO1 → F/C=C1\OCCC1=S.[H][H]: 32
C/C(O)=C(/N)Br → CC(=O)C(=N)Br.[H][H]: 24
C=C/C(=C(\C)N)C(N)C=O → N=C1CCC=C1C(N)C=O.[H][H]: 16
NCC1CCCO1 → N=CC1CCCO1.[H][H]: 30